Calculated barriers (electronic energies, gas phase; relative to separate molecules; closed-shell steps only)

**CC=C=C/N=C/C**

| product | barrier (kcal/mol) | kind |
|---|---|---|
| C/C=C1/C=NC1C | 31.6 ± 0.5 | ring closure (ring of 4) |
| CC#C/C=N\CC | 43.1 ± 0.5 | [1,5] hydrogen shift |
| C#CCC.CC#N | 47.3 ± 0.5 |  |
| C=CC1=CN1CC | 64.4 ± 0.6 |  |
| C=CNC=C=CC | 68.7 ± 0.5 | [1,3] hydrogen shift |
| C=C/C=C\N=C\C | 70.1 ± 0.5 | [1,3] hydrogen shift |


**CC/C(=N\C=O)C(=O)O**

| product | barrier (kcal/mol) | kind |
|---|---|---|
| C/C=C(\N=C/O)C(=O)O | 35.8 ± 0.6 | [1,5] hydrogen shift |
| C=C(/N=C\OC)C(=O)O | 78.6 ± 0.6 | [1,5] shift of a group |
| C.C=C(N=C=O)C(=O)O | 78.9 ± 0.7 | loss of methane |
| O=C(O)C1=NC(O)CC1 | 78.9 ± 0.7 |  |
| CC/C=N\C=O.O=C=O | 79.7 ± 0.6 | loss of carbon dioxide |


**C=CC(=C=CO)CO**

| product | barrier (kcal/mol) | kind |
|---|---|---|
| C=CC#CCO.C=O | 47.9 ± 0.3 | loss of formaldehyde |
| C/C=C(\C#CO)CO | 49.8 ± 0.4 | [1,5] hydrogen shift |
| C=C/C(=C\[C]O)CO | 59.9 ± 0.3 | [1,2] hydrogen shift |
| C/C=C1/C(=C\O)C1O | 72.6 ± 2.0 |  |
| C=CC(=C)C#CO.O | 75.7 ± 0.3 | loss of water |


**CNCNC=S.O=CCC(O)=S**

| product | barrier (kcal/mol) | kind |
|---|---|---|
| CNC/N=C/SC(O)CC(O)=S | 5.6 ± 0.8 | addition |


**CC(=N)[C@@]1(C)PC[C@@H](C)[C@H]1C**

| product | barrier (kcal/mol) | kind |
|---|---|---|
| C=C(N)[C@@]1(C)PC[C@@H](C)[C@H]1C | 69.3 ± 0.8 | [1,3] hydrogen shift |
| C.C[C@@H]1CP[C@](C)(C#N)[C@@H]1C | 88.0 ± 0.8 | loss of methane |
| C=C[C@@H](C)[C@](C)(PC)C(C)=N | 106.6 ± 0.8 |  |


**C=C/C(=C\C)COCN**

| product | barrier (kcal/mol) | kind |
|---|---|---|
| CC1CC=C1COCN | 48.5 ± 0.6 | ring closure (ring of 4) |
| C=CC1(CC)COCN1 | 68.1 ± 0.6 |  |
| C/C=C1/[C@@H](C)[C@@H]1OCN | 73.3 ± 2.1 |  |
| C=C/C(C)=C\C.NC=O | 79.3 ± 2.1 |  |
| C=CC(=C)C=C.NCO | 85.7 ± 0.6 |  |


**C=C(C)C(Cl)(NC)SC=C=O**

| product | barrier (kcal/mol) | kind |
|---|---|---|
| C=C(C)/C(=N\C)SC=C=O.Cl | 20.2 ± 0.8 | loss of hydrogen chloride |
| C=C(C)/C(=N/C)SC=C=O.Cl | 21.5 ± 0.8 | loss of hydrogen chloride |
| C=C(C)/C(Cl)=N/C.O=CC=S | 52.6 ± 0.8 |  |
| C=C(C)C1(Cl)SCC(=O)N1C | 53.1 ± 0.8 |  |
| CNC(=O)C1CC(C)=C(Cl)S1 | 53.2 ± 2.1 |  |


**FCC1(OCBr)CS1**

| product | barrier (kcal/mol) | kind |
|---|---|---|
| FC/C(=C\S)OCBr | 52.1 ± 2.1 |  |
| FCC(C=S)OCBr | 52.6 ± 0.6 |  |
| F/C=C(/CS)OCBr | 53.3 ± 0.6 |  |
| C=C(CF)OCSBr | 60.1 ± 0.7 |  |
| O=C(CF)CSCBr | 65.2 ± 0.6 |  |
| FC[C@@]1(CS)O[C@H]1Br | 76.3 ± 0.6 |  |
| FC1(OCBr)CCS1 | 80.8 ± 0.6 |  |